Computed reactions, easiest found (gas phase, no zero-point energy; products apart; closed-shell steps only; ±2 kJ/mol)

Reactant: CC(=O)O[C@@H]1N[C@@H]1S
Product: CC(=O)O.SC1C=N1
Reaction energy: 90 kJ/mol
Barrier: 148 kJ/mol

Reactant: CC(=O)O[C@@H]1N[C@@H]1S
Product: C[C@]1(O)O[C@@H]2N[C@@H]2S1
Reaction energy: 25 kJ/mol
Barrier: 174 kJ/mol

Reactant: CC(=O)O[C@@H]1N[C@@H]1S
Product: CC(=O)OC(S)C=N
Reaction energy: -63 kJ/mol
Barrier: 195 kJ/mol

Reactant: CC(=O)O[C@@H]1N[C@@H]1S
Product: CC(=O)O/C=N/CS
Reaction energy: -59 kJ/mol
Barrier: 267 kJ/mol

Reactant: CC(=O)O[C@@H]1N[C@@H]1S
Product: CC(=O)OC1C=N1.S
Reaction energy: 108 kJ/mol
Barrier: 292 kJ/mol

Reactant: CC(=O)O[C@@H]1N[C@@H]1S
Product: C=C(O)O[C@@H]1N[C@@H]1S
Reaction energy: 108 kJ/mol
Barrier: 318 kJ/mol

Reactant: CC(C)[C@@H]1N[C@H]1F
Product: CC(C)C1C=N1.F
Reaction energy: 92 kJ/mol
Barrier: 247 kJ/mol

Reactant: CC(C)[C@@H]1N[C@H]1F
Product: CC(C)C(F)C=N
Reaction energy: -60 kJ/mol
Barrier: 251 kJ/mol

Reactant: CC(C)[C@@H]1N[C@H]1F
Product: CC(C)[C-]1[NH2+]C1F
Reaction energy: 207 kJ/mol
Barrier: 268 kJ/mol

Reactant: CC(C)[C@@H]1N[C@H]1F
Product: CC(C)C1=CN1.F
Reaction energy: 214 kJ/mol
Barrier: 318 kJ/mol